Isomers by computed energy, kJ/mol (gas phase, no zero-point energy; best shapes found; ±3 kJ/mol)

C/C=N/C(O)=N/C(=O)Cl  0
C/C=N/C(=O)/N=C(\O)Cl  18
CC1N=C(O)N1C(=O)Cl  46